Computed reactions and barriers (electronic energies, gas phase; relative to separate molecules; products apart, ions in contact; closed-shell steps only)

CC(N[NH2:1])C(Br)=[C:2]=O>>CC([NH+]=[NH:1])/C(Br)=[CH:2]/[O-]
broken N1–H3; formed C2–H3
barrier 180 ± 3 kJ/mol, ΔE = 115 ± 9 kJ/mol

CC(N[NH2:1])[C:2](Br)=[C:3]=O>>C[C@@H]1N[NH:1][C:3](=O)[C@@H:2]1Br
broken N1–H4; formed N1–C3, C2–H4
barrier 200 ± 2 kJ/mol, ΔE = -142 ± 2 kJ/mol

CC(C(Br)=[C:2]=O)[NH:1]N>>CC(/C(Br)=[CH:2]/[O-])[N:1]=[NH2+]
broken N1–H3; formed C2–H3
barrier 217 ± 9 kJ/mol, ΔE = 151 ± 9 kJ/mol

C[CH:1](N[NH2:2])[C:3](=C=O)[Br:4]>>C[C:1](N[NH2:2])=[C:3]=C=O.[BrH:4]
broken C1–H5, N2–H6, C3–Br4; formed N2–H5, Br4–H6
barrier 261 ± 2 kJ/mol, ΔE = 36 ± 3 kJ/mol

C[CH:1](C(Br)=C=O)[NH:2][NH2:3]>>C[C:1](C(Br)=C=O)=[NH:2].[NH3:3]
broken C1–H4, N2–N3; formed N3–H4
barrier 273 ± 2 kJ/mol, ΔE = -74 ± 2 kJ/mol

CC(N[NH2:1])C(Br)=[C:2]=[O:3]>>CC1N[NH:1][C:2]([OH:3])=C1Br
broken N1–H4; formed N1–C2, O3–H4
barrier 298 ± 9 kJ/mol, ΔE = -58 ± 2 kJ/mol


O=C=[C:1]=[C:2]1CN[S:3][CH:4]1[OH:5]>>O=C=[CH:1][C:2]1([CH:4]=[O:5])CN[S:3]1
broken S3–C4, O5–H6; formed C1–H6, C2–S3
barrier 119 ± 3 kJ/mol, ΔE = -11 ± 3 kJ/mol

O=[C:1]=C=[C:2]1CNS[CH:3]1[OH:4]>>O=[CH:1]C#[C:2]CNS[CH:3]=[O:4]
broken C2–C3, O4–H5; formed C1–H5
barrier 186 ± 3 kJ/mol, ΔE = 28 ± 3 kJ/mol

C(=C=[C:2]1CN[S:3][CH:4]1[OH:5])=[O:1]>>C(#C[C:2]1([CH:4]=[O:5])CN[S:3]1)[OH:1]
broken S3–C4, O5–H6; formed O1–H6, C2–S3
barrier 254 ± 3 kJ/mol, ΔE = 112 ± 3 kJ/mol

OC1SN[CH2:2]C1=C=C=[O:1]>>OC1SN[CH:2]=C1C#C[OH:1]
broken C2–H3; formed O1–H3
barrier 317 ± 3 kJ/mol, ΔE = 44 ± 3 kJ/mol


C[C:1]1=C=C[CH2:2][S:3][CH:4]1C>>C[C:1]#CC=[CH2:2].C[CH:4]=[S:3]
broken C1–C4, C2–S3
barrier 149 ± 2 kJ/mol, ΔE = 82 ± 2 kJ/mol

CC1=C=[CH:1][CH2:2][S:3][CH:4]1C>>C/C(C#[CH:1])=[CH:4]/C.[CH2:2]=[S:3]
broken C1–C2, S3–C4
barrier 153 ± 3 kJ/mol, ΔE = 102 ± 2 kJ/mol

CC1=[C:1]=C[CH2:2][S:3][CH:4]1C>>CC(/[CH:1]=C/[CH:2]=[S:3])=[CH:4]\C
broken C2–H5, S3–C4; formed C1–H5
barrier 251 ± 3 kJ/mol, ΔE = -101 ± 2 kJ/mol

CC1=[C:1]=[CH:2]CSC1[CH3:3]>>CC1=[CH:1][C@H:2]2CS[C@@H]1[CH2:3]2
broken C3–H4; formed C1–H4, C2–C3
barrier 370 ± 2 kJ/mol, ΔE = -176 ± 2 kJ/mol


CC=C=[C:1]=[CH:2]C.O=CC[C:3]#C[OH:4]>>CC=C=[C:1]([CH2:2]C)[C:3](=C=[O:4])CC=O
broken O4–H5; formed C1–C3, C2–H5
barrier 65 ± 2 kJ/mol, ΔE = -274 ± 2 kJ/mol

CC=C=[C:2]=C[CH3:1].OC#CC[CH:4]=[O:3]>>CC=C=[C:2](C=[CH2:1])[O:3][CH2:4]CC#CO
broken C1–H5; formed C2–O3, H5–C4
barrier 194 ± 2 kJ/mol, ΔE = -68 ± 2 kJ/mol


CC[N:1]1[C:2](=O)[CH:3]1C>>CC/[N:1]=[CH:3]/C.[O+]#[C-:2]
broken N1–C2, C2–C3
barrier 144 ± 2 kJ/mol, ΔE = -63 ± 2 kJ/mol

CC[N:1]1[C:2](=O)[CH:3]1C>>CC/[N:1]=[CH:3]\C.[O+]#[C-:2]
broken N1–C2, C2–C3
barrier 149 ± 2 kJ/mol, ΔE = -47 ± 2 kJ/mol

CC[N:1]1C(=O)[CH:2]1[CH3:3]>>CC[NH:1]C(=O)[CH:2]=[CH2:3]
broken N1–C2, C3–H4; formed N1–H4
barrier 189 ± 2 kJ/mol, ΔE = -129 ± 2 kJ/mol

CC[N:1]1C(=[O:2])[CH:3]1[CH3:4]>>CC/[N:1]=C(\[OH:2])[CH:3]=[CH2:4]
broken N1–C3, C4–H5; formed O2–H5
barrier 190 ± 2 kJ/mol, ΔE = -70 ± 2 kJ/mol

CC1C(=[O:4])[N:3]1[CH2:2][CH3:1]>>CC1C([OH:4])=[N:3]1.[CH2:1]=[CH2:2]
broken C1–H5, C2–N3; formed O4–H5
barrier 252 ± 2 kJ/mol, ΔE = 135 ± 2 kJ/mol


CC(CN)[C:1](N)(N)[Cl:2]>>CC(CN)[C:1](N)=[NH2+].[Cl-:2]
broken C1–Cl2
barrier 22 ± 2 kJ/mol, ΔE = -24 ± 2 kJ/mol

CC(CN)[C:1]([NH2:2])([NH2:3])[Cl:4]>>CC(CN)[C:1]([NH2:2])=[NH:3].[ClH:4]
broken C1–Cl4, N2–H5, N3–H6; formed N2–H6, Cl4–H5
barrier 221 ± 2 kJ/mol, ΔE = 30 ± 2 kJ/mol

C[CH:1](CN)[C:2](N)(Cl)[NH2:3]>>C/[C:1](CN)=[C:2](/N)Cl.[NH3:3]
broken C1–H4, C2–N3; formed N3–H4
barrier 315 ± 2 kJ/mol, ΔE = 79 ± 2 kJ/mol

C[CH:1](CN)[C:2](N)(Cl)[NH2:3]>>C[CH2:1]CN.N[C:2](Cl)=[NH:3]
broken C1–C2, N3–H4; formed C1–H4
barrier 435 ± 2 kJ/mol, ΔE = 55 ± 2 kJ/mol